Computed activation energies (gas phase, no zero-point energy; closed-shell steps only)

{"reactant": "C#C/C=C(\\Cl)C(=O)CC", "reactions_kj_mol": [{"product": "C#C/C=C(Cl)/C(O)=C/C", "barrier": 308, "error": 3, "type": "[1,3] hydrogen shift"}, {"product": "C=C=C[C@]1(Cl)C(=O)[C@@H]1C", "barrier": 350, "error": 3}, {"product": "CCC1=C(Cl)C=C=CO1", "barrier": 351, "error": 9, "type": "ring closure (ring of 6)"}]}

* * *

{"reactant": "CC(Br)C#CC#CO", "reactions_kj_mol": [{"product": "Br.C=CC#CC#CO", "barrier": 205, "error": 9, "type": "loss of hydrogen bromide"}, {"product": "CC(Br)C#CC=C=O", "barrier": 249, "error": 2}, {"product": "OC=C=C=C1CC1Br", "barrier": 334, "error": 3}]}

* * *

{"reactant": "CBCSC(F)CO", "reactions_kj_mol": [{"product": "CBCS/C=C/O.F", "barrier": 247, "error": 2, "type": "loss of hydrogen fluoride"}, {"product": "CBCSC(O)CF", "barrier": 313, "error": 2}, {"product": "C=C(F)SCBC.O", "barrier": 316, "error": 2, "type": "loss of water"}, {"product": "CB(C)SC(F)CO", "barrier": 329, "error": 2}]}

* * *

{"reactant": "C=C(C(=O)CC)N(C)O", "reactions_kj_mol": [{"product": "CCC(=O)/C(C)=[N+](\\C)[O-]", "barrier": 131, "error": 3, "type": "[1,4] hydrogen shift"}, {"product": "CCC(=O)/C(CO)=N\\C", "barrier": 233, "error": 3, "type": "[1,3] shift of a group"}, {"product": "CCC(=O)/C(CO)=N/C", "barrier": 238, "error": 3, "type": "[1,3] shift of a group"}, {"product": "C=NC(=C)C(=O)CC.O", "barrier": 257, "error": 3, "type": "loss of water"}, {"product": "CCC(=O)/C(C)=[N+](/C)[O-]", "barrier": 278, "error": 3, "type": "[1,4] hydrogen shift"}, {"product": "CN(O)C1CCCC1=O", "barrier": 419, "error": 3}]}

* * *

{"reactant": "FC1CCC=C(Cl)N1", "reactions_kj_mol": [{"product": "ClC1=CCCC=N1.F", "barrier": 201, "error": 2, "type": "loss of hydrogen fluoride"}, {"product": "ClC1=CCC=CN1.F", "barrier": 210, "error": 2, "type": "loss of hydrogen fluoride"}, {"product": "Cl.FC1CCC=C=N1", "barrier": 288, "error": 2, "type": "loss of hydrogen chloride"}, {"product": "FC1CCCC(Cl)=N1", "barrier": 341, "error": 2}, {"product": "N/C(Cl)=C\\C/C=C/F", "barrier": 367, "error": 2}]}

* * *

{"reactant": "CC1=CC(O)OC1", "reactions_kj_mol": [{"product": "C/C(=C/C=O)CO", "barrier": 187, "error": 1}, {"product": "Cc1ccoc1.O", "barrier": 258, "error": 2, "type": "loss of water"}, {"product": "CC1(O)C=COC1", "barrier": 268, "error": 1, "type": "[1,3] shift of a group"}, {"product": "C=C(C)CC(=O)O", "barrier": 280, "error": 1}, {"product": "C[C@H]1CO[C@@H]2O[C@@H]21", "barrier": 319, "error": 1}, {"product": "C=C(C)[C@H]1O[C@@H]1O", "barrier": 322, "error": 8, "type": "[1,3] shift of a group"}, {"product": "CC1=C=COC1.O", "barrier": 330, "error": 1, "type": "loss of water"}, {"product": "C=C(C)COC=O", "barrier": 353, "error": 1}]}

* * *

{"reactant": "C/C=C1\\CCOC1(C)C", "reactions_kj_mol": [{"product": "CCC(CC=O)=C(C)C", "barrier": 325, "error": 2}, {"product": "C=C/C(=C\\C)C(C)(C)O", "barrier": 334, "error": 2}]}

* * *

{"reactant": "CSC(C)(O)CCF", "reactions_kj_mol": [{"product": "CC(=O)CCF.CS", "barrier": 205, "error": 2, "type": "loss of methanethiol"}, {"product": "C=CC(C)(O)SC.F", "barrier": 271, "error": 2, "type": "loss of hydrogen fluoride"}, {"product": "CS/C(C)=C/CF.O", "barrier": 281, "error": 2, "type": "loss of water"}, {"product": "C=C(CCF)SC.O", "barrier": 284, "error": 2, "type": "loss of water"}, {"product": "C.CSC(=O)CCF", "barrier": 361, "error": 2, "type": "loss of methane"}, {"product": "CCF.CSC(C)=O", "barrier": 367, "error": 2}]}

* * *

{"reactant": "NP1CONC1=O", "reactions_kj_mol": [{"product": "N=C=O.NPC=O", "barrier": 180, "error": 2, "type": "loss of isocyanic acid"}, {"product": "C=O.N=C1OP1N", "barrier": 189, "error": 9, "type": "loss of formaldehyde"}, {"product": "NP1CON=C1O", "barrier": 198, "error": 2, "type": "[1,3] hydrogen shift"}, {"product": "C=P(N)=C([O-])[NH+]=O", "barrier": 210, "error": 9, "type": "ring opening"}, {"product": "NP1C[OH+]N=C1[O-]", "barrier": 243, "error": 2, "type": "[1,2] hydrogen shift"}]}

* * *

{"reactant": "C=CN(OC)C(C)(C)C", "reactions_kj_mol": [{"product": "C/C=N/OC.C=C(C)C", "barrier": 213, "error": 3}, {"product": "C/C=N\\OC.C=C(C)C", "barrier": 217, "error": 3}]}

* * *

{"reactant": "CC1=CN=CC(=C=O)C1", "reactions_kj_mol": [{"product": "CC1=CC(=C=O)CN=C1", "barrier": 237, "error": 3, "type": "[1,5] hydrogen shift"}, {"product": "Cc1cncc(C=O)c1", "barrier": 248, "error": 3, "type": "[1,3] hydrogen shift"}, {"product": "CC12C=NC=C1C(=O)C2", "barrier": 265, "error": 3}, {"product": "C[C@H]1C=N[C@@H]2C(=C=O)[C@H]12", "barrier": 286, "error": 3}, {"product": "Cc1cccnc1.[C-]#[O+]", "barrier": 303, "error": 9, "type": "loss of carbon monoxide"}, {"product": "CC1=CC(=C=O)[C@H]2N[C@@H]12", "barrier": 309, "error": 3}]}

* * *

{"reactant": "C=C=CCSC(=C)C", "reactions_kj_mol": [{"product": "C=CC(=C)CC(C)=S", "barrier": 93, "error": 2, "type": "[3,3] sigmatropic shift"}, {"product": "C=CC1CSC(=C)C1", "barrier": 190, "error": 2}, {"product": "C=C=C=C.CC(C)=S", "barrier": 224, "error": 2}, {"product": "CC1CCC#CCS1", "barrier": 283, "error": 2}]}